Isomers, calculated energies in kJ/mol (electronic energies, gas phase; best shapes found; machine-learned potential)

C=C1C=CC(C)=C1O < CC1=CC2CC2=C1O < CC1=C(O)C2CC2=C1 < CC1=C(O)C2=CC2C1 < CC1=C(O)C2=C(C1)C2
0, 160 ± 1, 170 ± 1, 245 ± 1, 248 ± 2

---

CC(=N)NC(Br)C(C)=O < C=C(NN)C(Br)C(C)=O < CC(=O)C(Br)C1(C)NN1 < CC(=O)C(Br)/C(C)=[NH+]\[NH-] < C=C(O)C(Br)C1(C)NN1 < C/C(O)=C(\Br)C1(C)NN1 < C[C@@]1(O)[C@@H](Br)[C@@]2(C)NN12
0, 151 ± 3, 169 ± 3, 201 ± 3, 206 ± 3, 216 ± 3, 217 ± 3

---

CC1=C(C)/C(=N\O[SiH3])CCC1 < C[C@@]12CCC/C(=N\O)[C@]1(C)[SiH2]2 < CC1=C(N=O)CCCC1(C)[SiH3] < C[C@@]1([SiH3])CCCC2=[N+]([O-])[C@@]21C
0, 142 ± 3, 146 ± 3, 298 ± 3

---

C=C1CSC1=C=N < C=C=CC(N)=C=S < C#CCSC#CN < C#CCS[C]C=N
0, 41 ± 2, 114 ± 2, 213 ± 2